Calculated barriers for different R in [R]C#N with 1,3-butadiene (addition) (electronic energies, gas phase; relative to separate molecules; closed-shell steps only; lowest routes found; ±0.03 eV)

R = tert-butyl: C=CC=C.CC(C)(C)C#N → C=C=CC/N=C/C(C)(C)C

| R | barrier (eV) | reaction energy (eV) |
|---|---|---|
| tert-butyl | 2.50 | 0.65 |
| dihydroxyboryl | 2.52 | 0.78 |
| oxiranyl | 2.29 | 0.42 |
| H | 2.42 | 0.57 |
| chloro | 2.30 | 0.08 |
| cyclobutyl | 2.50 | 0.67 |